Ring closure (ring of 6), calculated (gas phase, no zero-point energy; closed-shell steps only; from a machine-learned potential, ±0.6 kcal/mol)

(reaction energy; kcal/mol)
C#C/N=C\C=C\P(C)C → CP(C)C1C=C=NC=C1: 3.4
CC(=N/C=S)/C(N)=C/O → CC1=C(N)C(O)SC=N1: -11.0
C=C(C)/N=C\C=C\CF → CC1=NC=CC(CF)C1: -23.1
C#C/C(Cl)=C(/C[SiH3])N=C → [SiH3]CC1=NCC=C=C1Cl: 2.9
O=C(O)/N=C\C=C\c1ccccc1 → OC1=NC=CC(c2ccccc2)O1: 7.0
CC#C/N=C\C=C/CCl → CC1=C=NC=CC1CCl: 3.7
C(=C/c1ccco1)/C=N\c1cccs1 → C1=C[C@H](c2ccco2)[C@H]2C=CSC2=N1: -3.9
C=NC#C/C(F)=N\OC=O → O=CON1CN=C=C=C1F: 31.9
C=C/C=N\S(C)=O → CS1=NC=CCO1: 15.4
C=C/C=N\c1ccco1 → C1=CN=C2OC=CC2C1: -9.0
C#C/N=C\C=C/CC → CCC1C=C=NC=C1: 4.2
C=C(CO)C(=S)SC(=O)O → OCC1=C([S-])[S+]=C(O)OC1: 28.7